Loss of methanol, calculated reaction energy (gas phase, no zero-point energy; products apart; closed-shell steps only; from a machine-learned potential)

reaction energy in kJ/mol
CN/C=C(/CS)N(C)OC | C/N=C/C(CS)=N\C.CO | -89 ± 3
CO[C@@H](P)[C@@H](N)[SiH3] | CO.NC([SiH3])C=P | +63 ± 2
COC1(SC)CC=CN1 | CO.CSc1ccc[nH]1 | -14 ± 3
CONCC(=O)PC | CO.CPC(=O)C=N | -79 ± 2
CC[C@@](C)(S)[C@@H](N)OC | CCC(C)(S)C=N.CO | +72 ± 3
CON(C)[C@@H]1OC[C@H]1C | C/N=C1\OCC1C.CO | -114 ± 3
COC1C(C)=C1N | C=C1C=C1N.CO | +95 ± 2
CON(C)[C@@H]1OC[C@H]1C | C=N[C@@H]1OC[C@H]1C.CO | -66 ± 3
COC1(C)CC=CC1 | C=C1CC=CC1.CO | +79 ± 1
C/C=C/C(C)(OC)OCC | CC=C=C(C)OCC.CO | +137 ± 2
COC(C)(Br)CF | C=C(Br)CF.CO | +102 ± 2
COC(C)(Br)CF | C/C(Br)=C\F.CO | +98 ± 2